Lowest calculated barriers found (gas phase, no zero-point energy; reactants and products apart; closed-shell steps only)

Start: C=C(O)[C@@]1(BC)C[C@@]1(N)F

| product | barrier (kcal/mol) | reaction energy (kcal/mol) | kind |
|---|---|---|---|
| C=C(O)/C(=[BH-]/C)CC(=[NH2+])F | 22.2 ± 0.7 | +16.2 ± 0.7 | ring opening |
| C=C=C1CC1(N)F.CBO | 40.3 ± 0.7 | +10.8 ± 0.7 |  |
| CBC1=C(O)CCC1(N)F | 48.7 ± 0.7 | -36.4 ± 0.7 | [1,3] shift of a group |
| CB[C@]1(C(C)=O)C[C@@]1(N)F | 57.1 ± 0.7 | -12.2 ± 0.7 | [1,3] hydrogen shift |
| C=C1OC12[BH-](C)[NH2+]C2(C)F | 62.9 ± 0.7 | +6.3 ± 0.7 |  |

Start: C=CC(=C=C(N)O)C(=S)CN

| product | barrier (kcal/mol) | reaction energy (kcal/mol) | kind |
|---|---|---|---|
| C=CC(=C=C=O)C(=S)CN.N | 42.7 ± 0.8 | +15.0 ± 0.8 | loss of ammonia |
| NCC(=S)C1=CC[NH2+]C(O)=[C-]1 | 52.7 ± 0.8 | +31.7 ± 0.8 | ring closure (ring of 6) |
| C=CC(=C=C=N)C(=S)CN.O | 64.5 ± 0.8 | +22.5 ± 0.8 | loss of water |

Start: C=CSC[SiH2]C

| product | barrier (kcal/mol) | reaction energy (kcal/mol) | kind |
|---|---|---|---|
| C=[SiH]C.CC=S | 52.3 ± 0.5 | +38.5 ± 0.4 |  |
| C=CS[SiH](C)C | 69.4 ± 0.4 | -27.3 ± 0.4 |  |
| C=CS[SiH2]CC | 75.4 ± 0.5 | -13.7 ± 0.4 |  |
| C[SiH2]CC1CS1 | 77.5 ± 0.5 | -5.2 ± 0.4 |  |
| C=C.C[SiH2]C=S | 84.9 ± 2.0 | +26.4 ± 0.4 | loss of ethylene |
| C1C[SiH2]CSC1 | 95.2 ± 0.5 | -17.9 ± 0.4 |  |

Start: C=C=N/C=C/S.CC1COP1C

| product | barrier (kcal/mol) | reaction energy (kcal/mol) | kind |
|---|---|---|---|
| C=C=N[C@@H]1[C@@H](S)[C@@H](C)COP1C | 55.4 ± 2.2 | -40.1 ± 0.8 |  |
| C=C(/N=C/C=[SH+])C(C)CO[P-]C | 60.8 ± 2.2 | -2.5 ± 2.2 |  |